Isomers, calculated energies in kcal/mol (gas phase, electronic energies; best shapes found; from a machine-learned potential, ±0.6 kcal/mol)

C#C[B-](S)([SiH2]F)C(C)=[OH+]  0.0
C=C1[S+]2[B-]1([SiH2]F)C2(C)O  0.6
C#C[B-]([SH2+])([SiH2]F)C(=C)O  24.5
C#C[B-]1([SiH2]F)SC1(C)[OH2+]  28.2

---

OC/C=C(F)\C=N\S  0.0
OC/C=C(F)/C=N/S  1.0
OC/C=C(F)/C=N\S  2.0
OC[C@@H]1N=C[C@@]1(F)S  4.8
F[C@@]12CN(S)[C@@H]1CO2  19.0
OCC1C(F)=CN1S  22.1